[1,3] shift of a group: 10 computed examples (gas phase, no zero-point energy; closed-shell steps only)

barrier in kcal/mol
c1coc(N2CC2)c1 → C1=CC2CCN=C2O1: 38 ± 2
C/C=C\SC(=S)N=O → CC(C=S)C(=S)N=O: 40 ± 1
CC(C)C1CN1[N+](=O)[O-] → CC(C)C1CN=[N+]([O-])O1: 45 ± 1
COC1CN1c1ccccc1 → CO[C@H]1C[C@H]2C=CC=CC2=N1: 51 ± 2
COC1=C(C)[C@H]2C[C@@H]12 → CC1(C)C(=O)[C@@H]2C[C@@H]21: 53 ± 2
C#C[C@H]1OC=C[C@@H]1C → C#C[C@@H]1[C@@H](C)[C@@H]1C=O: 51 ± 2
c1cc(N2CC2)ccn1 → C1=CC2=NCCC2C=N1: 57 ± 2
CC(N)C#COC=O → CC(=C=CN)OC=O: 76 ± 2
C=C(C)N1CC1 → CC1=NCCC1: 44 ± 2
OB(O)N1CC1 → O[B-]1=NCC[OH+]1: 68 ± 1